Computed reactions and their energies (gas phase, electronic energies; reactants and products apart)

C#CC(=C=C)C(O)OC

| product | reaction energy (kJ/mol) | kind |
|---|---|---|
| C#CC#CC.COC=O | -23 ± 2 |  |
| C=C=C=C=C.COC=O | +14 ± 2 |  |
| C#CC(C#C)=CO.CO | +70 ± 2 | loss of methanol |
| C#CC=C=C.COC=O | +3 ± 2 |  |
| C=C=C1C(=C)COC1O | -138 ± 2 |  |

CC(O)=C=C(Cl)N(C)O

| product | reaction energy (kJ/mol) | kind |
|---|---|---|
| C/N=C(Cl)/C(O)=C(\C)O | -264 ± 3 | [1,3] shift of a group |
| C=NC(Cl)=C=C(C)O.O | -96 ± 3 | loss of water |
| C/C(O)=C/C(Cl)=[N+](\C)[O-] | -88 ± 3 | [1,4] hydrogen shift |

C#CCOCP.C=C/C(C)=C/S

| product | reaction energy (kJ/mol) | kind |
|---|---|---|
| C=CC(C)(C=S)C(=C)COCP | -128 ± 4 | addition |
| C=C=C(C)C(S)/C=C/COCP | -91 ± 4 | addition |

CN[C@@]1(O)N[C@H]1F

| product | reaction energy (kJ/mol) | kind |
|---|---|---|
| C/N=C(\O)C=N.F | -46 ± 2 | loss of hydrogen fluoride |
| CNC(=O)NCF | -182 ± 2 |  |
| CNC1=NC1F.O | +52 ± 2 | loss of water |

CC(F)C=C=N

| product | reaction energy (kJ/mol) | kind |
|---|---|---|
| C/C=C/C#N.F | -55 ± 2 | loss of hydrogen fluoride |
| C/C=C\C#N.F | -57 ± 2 | loss of hydrogen fluoride |
| C/C=C\C(=N)F | -64 ± 2 | [1,3] shift of a group |
| C=CC=C=N.F | +54 ± 2 | loss of hydrogen fluoride |
| CC(F)CC#N | -110 ± 2 |  |
| C/C(F)=C\C#N.[H][H] | +30 ± 2 | loss of hydrogen |
| CC=C=C=N.F | +112 ± 2 | loss of hydrogen fluoride |
| C/C(F)=C\C=N | -39 ± 2 | [1,3] hydrogen shift |
| C.N#C/C=C/F | -4 ± 2 | loss of methane |

C#C/N=C/N=N.CCN(C)[SiH3]

| product | reaction energy (kJ/mol) | kind |
|---|---|---|
| C=C=NC(N=N)[SiH2]N(C)CC | -172 ± 3 | addition |